[1,3] hydrogen shift, calculated (electronic energies, gas phase; closed-shell steps only)

reaction energy, barrier in kJ/mol
CSCC(Cl)OC(O)=S | CSCC(Cl)OC(=O)S | -24 ± 3 | 127 ± 3
CNC1=NCCN=NC1 | C/N=C1\CN=NCCN1 | 16 ± 3 | 187 ± 3
[BH3-]O/C(C)=[NH+]\B(O)O | [BH3-][OH+]C(=C)NB(O)O | 147 ± 2 | 304 ± 2
CC(CO)C(=N)C=N | CC(CO)C(N)=C=N | 70 ± 2 | 301 ± 2
C[SiH2]O/C=N/N | C[SiH2]O/[C-]=N/[NH3+] | 208 ± 2 | 230 ± 2
CO[C@H](C)C(=O)[C@@H](C)Cl | COC(C)/C(O)=C(/C)Cl | 32 ± 3 | 292 ± 3
C=C[BH-]([NH2+]C1=C(N)C1C)C(C)=O | C=C[BH-]([NH2+]C1=C(N)C1C)C(=C)O | 52 ± 4 | 288 ± 4
CC(=O)/N=C(\C)C(C)O | C=C(O)/N=C(\C)C(C)O | 72 ± 3 | 290 ± 3
C=C1COC[C@H](N)[C@H]1C | C=C1CO[CH-][C@H]([NH3+])[C@H]1C | 302 ± 3 | 312 ± 3
C=CC(N)C=C=O | C=CC([NH3+])C#C[O-] | 183 ± 2 | 230 ± 2
O/C=C1\CCCN1 | O=CC1CCCN1 | -32 ± 2 | 280 ± 2
C#C[SiH2]Cl | C=C=[SiH]Cl | 107 ± 1 | 265 ± 1
CC1=C=C(N)CCC1C | CC1=CC(=N)CCC1C | -176 ± 3 | 115 ± 3
C=C[C@](C)(S)[C@](C)(S)NC | C=C[C@](C)(S)[C@](C)([S-])[NH2+]C | 57 ± 3 | 121 ± 3
CC1(F)CBN(S)NC1=O | CC1(F)CBN([S-])[NH2+]C1=O | 153 ± 3 | 183 ± 3